Isomers by computed energy, kcal/mol (gas phase, electronic energies; best shapes found; from a machine-learned potential)

isomer,energy
CCC(O)(Cl)C=S,0.0
O[C@@]1(Cl)CC[C@H]1S,3.0 ± 0.5
OC(Cl)CCC=S,4.0 ± 0.5

isomer,energy
C[C@@H]1S[C@@H](PN)C(CN)=C1Br,0.0
C/C=C(\Br)C(CN)/C(S)=P\N,13.9 ± 0.8
C/C=C(\Br)[C@@H]1CNS[C@@H]1PN,16.3 ± 0.8
C/C=C(\Br)C(CN)C(=S)PN,17.7 ± 0.8

isomer,energy
CC1=CNC(=O)C1O,0.0
C[C@@H]1C=NC(=O)[C@H]1O,6.1 ± 0.6
C[C@@]12CNC(=O)[C@@H]1O2,11.2 ± 0.6
CC1=CN=C(O)C1O,14.6 ± 0.6
CC1=CN[C@@]2(O)O[C@@H]12,31.3 ± 0.6
CC1=C(O)C([O-])[NH+]=C1,36.1 ± 0.6
C[C@@H]1C=[NH+]C(=O)[C@H]1[O-],54.6 ± 0.6

isomer,energy
C/C=C1/OC(Cl)=COC1C,0.0
CC#CC(C)OCC(=O)Cl,4.5 ± 0.7
CC=C=C(C)OCC(=O)Cl,5.1 ± 0.7
CC1=C2[C@@H](C)OC[C@]2(Cl)O1,16.7 ± 0.7
CC1=C=C(C)C(O)(Cl)CO1,21.8 ± 0.7
CC#CC(C)O/C=C(/O)Cl,26.9 ± 0.7

isomer,energy
CCC(=O)Oc1nscc1O,0.0
CCC(=O)OC1=NSCC1=O,9.6 ± 0.8
C/C=C(/O)OC1=NSCC1=O,33.8 ± 0.8
CCC(=O)OC1N=[S+]C=C1[O-],35.2 ± 0.8
C/C=C1/OC2=NSCC2(O)O1,36.5 ± 0.8
C/C=C(\[O-])OC1=C(O)C[S+]=N1,62.2 ± 2.2

isomer,energy
CN/C(CO)=C(/N)[SiH3],0.0
C/N=C(\CO)C(N)[SiH3],1.8 ± 0.6
C/[NH+]=C(\C[O-])C(N)[SiH3],41.4 ± 0.6